Isomers by computed energy, kcal/mol (electronic energies, gas phase; best shapes found; from a machine-learned potential, ±0.5 kcal/mol)

CC(=S)C/C=C/F  0.0
C/C(=C\F)CC=S  2.4
C[C@@H]1C[C@@H]2S[C@]12F  6.2
C[C@]12C[C@H](S1)[C@@H]2F  18.9

CC1(F)CNCO1  0.0
C=C(C)OC(N)F  10.5
C=C(C)OCNF  64.2